Calculated reactions, lowest barriers found (gas phase, electronic energies; reactants and products apart)

Reactions of C=C=CCF.C=CO

| product | barrier (kcal/mol) | reaction energy (kcal/mol) |
|---|---|---|
| C=C(CC=O)CCF | 27.1 ± 0.6 | -44.9 ± 0.6 |
| O=CCC/C=C\CF | 30.3 ± 0.6 | -42.3 ± 0.6 |
| C=CC(CF)CC=O | 31.0 ± 0.6 | -43.4 ± 0.6 |


Reactions of CC1=C=C(Br)OCC=N1

| product | barrier (kcal/mol) | reaction energy (kcal/mol) |
|---|---|---|
| CC1=NC2COC(Br)=C12 | 29.6 ± 0.7 | -7.5 ± 0.6 |
| CC1=NC(Br)COC#C1 | 41.1 ± 0.6 | 15.9 ± 0.6 |
| C/C(C#CBr)=N/C1CO1 | 48.1 ± 0.6 | 10.3 ± 0.7 |
| CC(C#CBr)/N=C\C=O | 53.6 ± 0.6 | 0.7 ± 0.6 |


Reactions of OB(O)C(O)CS

| product | barrier (kcal/mol) | reaction energy (kcal/mol) |
|---|---|---|
| O.OB1SCC1O | 51.1 ± 0.5 | 35.0 ± 0.5 |
| OCC(S)B(O)O | 68.0 ± 0.5 | -3.9 ± 0.5 |
| O=BO.OCCS | 70.4 ± 0.5 | 23.4 ± 0.5 |
| O.OB(O)/C=C/S | 70.6 ± 0.5 | 8.5 ± 0.5 |
| C=S.OCB(O)O | 85.4 ± 0.5 | 26.6 ± 0.5 |
| O=C(CS)B(O)O.[H][H] | 96.2 ± 0.5 | 22.6 ± 0.5 |


Reactions of CC(O)O

| product | barrier (kcal/mol) | reaction energy (kcal/mol) |
|---|---|---|
| CC=O.O | 47.4 ± 0.2 | 10.7 ± 0.2 |
| C=CO.O | 71.0 ± 0.2 | 19.9 ± 0.2 |
| CC(=O)O.[H][H] | 80.4 ± 0.3 | 8.1 ± 0.2 |
| C.O=CO | 82.8 ± 0.2 | -0.8 ± 0.2 |


Reactions of COC(=O)CN1COC12CC2

| product | barrier (kcal/mol) | reaction energy (kcal/mol) |
|---|---|---|
| C=NCC(=O)OC.O=C1CC1 | 40.4 ± 0.8 | 10.9 ± 0.8 |
| C=O.COC(=O)CN=C1CC1 | 46.8 ± 0.8 | 12.1 ± 0.8 |


Reactions of C=C=CC(C)C.O=[O+][O-]

| product | barrier (kcal/mol) | reaction energy (kcal/mol) |
|---|---|---|
| C=C1OOOC1C(C)C | 4.3 ± 0.4 | -70.2 ± 0.5 |